Lowest calculated barriers found (gas phase, electronic energies; products apart; ±0.03 eV)

{"reactant": "CCO/C([SiH3])=C(/Cl)C(=O)F", "reactions_ev": [{"product": "C=C.O=C(F)C(Cl)C(=O)[SiH3]", "barrier": 1.96, "reaction_energy": 0.59, "type": "loss of ethylene"}, {"product": "CCO/C(F)=C(/Cl)C(=O)[SiH3]", "barrier": 2.33, "reaction_energy": 0.44, "type": "[1,5] shift of a group"}, {"product": "CC[OH+]C(=[SiH2])/C(Cl)=C(/[O-])F", "barrier": 2.95, "reaction_energy": 2.64, "type": "[1,3] hydrogen shift"}]}

{"reactant": "C=C/C(S)=N/C#CC", "reactions_ev": [{"product": "C=CC(=S)N=C=CC", "barrier": 0.95, "reaction_energy": -0.23, "type": "[1,5] hydrogen shift"}, {"product": "C=C=C(S)NC#CC", "barrier": 3.08, "reaction_energy": 1.24, "type": "[1,3] hydrogen shift"}]}

{"reactant": "C/C(=C\\CN(C)[SiH3])OCO", "reactions_ev": [{"product": "C=O.CC(=O)CCN(C)[SiH3]", "barrier": 1.48, "reaction_energy": 0.13, "type": "loss of formaldehyde"}, {"product": "C/C(=[C-]\\C[NH+](C)[SiH3])OCO", "barrier": 3.25, "reaction_energy": 2.62, "type": "[1,3] hydrogen shift"}]}